Calculated reactions (electronic energies, gas phase; closed-shell steps only; machine-learned potential)

From CC(=O)/C=C\OCc1ccncc1
  C=C1C=CN=C[C@H]1[C@@H](C=O)C(C)=O   barrier 45 ± 1 kcal/mol  ([3,3] sigmatropic shift)

From C(=C\C1CO1)/OCC1CC1
  O=CC/C=C/OCC1CC1   barrier 47 ± 2 kcal/mol
  O=C/C=C\COCC1CC1   barrier 49 ± 1 kcal/mol
  C=C1CC1.O=CCC1CO1   barrier 58 ± 1 kcal/mol
  CC(=O)/C=C/OCC1CC1   barrier 63 ± 2 kcal/mol
  O=C[C@H](CC1CC1)[C@H]1CO1   barrier 73 ± 2 kcal/mol  ([1,3] shift of a group)
  C=CCCO/C=C/C1CO1   barrier 76 ± 2 kcal/mol
  C1O[C@H]1C[C@@H]1OC[C@H]2C[C@H]21   barrier 94 ± 1 kcal/mol

From Fc1ccc(CO/C=C/[SiH3])cc1
  C=C1C=CC(F)=C[C@H]1[C@H]([SiH3])C=O   barrier 43 ± 1 kcal/mol  ([3,3] sigmatropic shift)
  FC1=C[C@H]2C3=C[C@@H]1[C@H](OC3)[C@H]2[SiH3]   barrier 75 ± 1 kcal/mol

From C=COC[SiH3]
  C=[SiH2].CC=O   barrier 57 ± 1 kcal/mol  (loss of acetaldehyde)
  C=CO[SiH2]C   barrier 63 ± 1 kcal/mol
  CC1OC[SiH2]1   barrier 68 ± 1 kcal/mol
  C=C1OC[SiH2]1.[H][H]   barrier 84 ± 1 kcal/mol  (loss of hydrogen)

From CS(=O)CO/C=C/C1CC1
  C[S+](O)[CH-]O/C=C/C1CC1   barrier 49 ± 1 kcal/mol  ([1,3] hydrogen shift)
  [CH2-][S+](O)CO/C=C/C1CC1   barrier 51 ± 1 kcal/mol  ([1,3] hydrogen shift)
  [CH2-][S+]1COCC(C2CC2)O1   barrier 75 ± 1 kcal/mol
  [CH2-][S+](C)OC(C=O)C1CC1   barrier 77 ± 2 kcal/mol  ([3,3] sigmatropic shift)
  O=S1COC(CC2CC2)C1   barrier 83 ± 1 kcal/mol

From Nc1ccc(CO/C=C\F)cc1
  C=C1C=CC(N)=C[C@H]1[C@@H](F)C=O   barrier 39 ± 1 kcal/mol  ([3,3] sigmatropic shift)

From CS(=O)/C=C/OCCC#N
  [CH2-][S+](O)/C=C/OCCC#N   barrier 52 ± 1 kcal/mol  ([1,3] hydrogen shift)
  C[S+](O)/[C-]=C/OCCC#N   barrier 53 ± 1 kcal/mol  ([1,3] hydrogen shift)
  C[S+](O)[CH-]C1OC1CC#N   barrier 67 ± 1 kcal/mol
  CS(=O)C(C=O)CCC#N   barrier 76 ± 1 kcal/mol  ([1,3] shift of a group)
  CS(=O)C1COC1CC#N   barrier 83 ± 1 kcal/mol
  CS(=O)/C=C/OCC=C=N   barrier 94 ± 1 kcal/mol

From O=CCC(=O)OP(=O)(O)O
  O=C(/C=C\O)OP(=O)(O)O   barrier 25 ± 1 kcal/mol
  O=C=CC=O.O=P(O)(O)O   barrier 37 ± 1 kcal/mol